Loss of hydrogen fluoride, calculated reaction energy and barrier (electronic energies, gas phase; products apart; closed-shell steps only; machine-learned potential, ±3 kJ/mol)

(reaction energy, barrier; kJ/mol)
- CC[C@](F)(CO)[C@@H](C)Cl → CC/C(CO)=C(\C)Cl.F: 62, 252
- CC[C@]12CC[C@@]1(F)P2 → CCC12CCC1=P2.F: 174, 290
- OC1=C=CCNC1(F)S → F.OC1=C=CCN=C1S: 22, 172
- N=CC(F)(S)C(=N)C=O → F.N=CC(=S)C(=N)C=O: 31, 194
- CC(N)C(C)(F)F → C=C(F)C(C)N.F: 105, 271
- C[C@H](O[C@H](C)O)O[C@H](N)F → C[C@@H](OC=N)O[C@H](C)O.F: 40, 161
- N#CC1NNCN(F)S1 → F.N#CC1NNC=NS1: -180, 170
- O=C(O)CNC(F)(F)F → F.O=C1CNC(F)(F)O1: 44, 200
- CC(N)C(C)(F)F → C/C(N)=C(/C)F.F: 91, 286
- OB(O)/C=C/C(F)F → F.OB(O)C=C=CF: 135, 346
- F/C=C(\Br)C1=COC(F)N1 → F.F/C=C(\Br)c1cocn1: -21, 136